Calculated reactions, lowest barriers found (gas phase, electronic energies; reactants and products apart; closed-shell steps only; from a machine-learned potential)

{"reactant": "COC(=O)OC(C)(O)PN", "reactions_kcal_mol": [{"product": "CC(=O)PN.COC(=O)O", "reaction_energy": 8.1, "barrier": 17.4, "error": 0.7}, {"product": "C/C(O)=P/N.COC(=O)O", "reaction_energy": 10.8, "barrier": 39.1, "error": 0.7}, {"product": "C=C(O)PN.COC(=O)O", "reaction_energy": 19.8, "barrier": 44.0, "error": 0.7}, {"product": "CO[C@@]1(O)NP[C@@](C)(O)O1", "reaction_energy": 10.9, "barrier": 55.9, "error": 0.8}]}

{"reactant": "CN(C)C(C)(C)C=O", "reactions_kcal_mol": [{"product": "C[NH+](C)C(C)(C)[C-]=O", "reaction_energy": 53.8, "barrier": 55.2, "error": 0.7, "type": "[1,3] hydrogen shift"}, {"product": "C=NC.CC(C)=CO", "reaction_energy": 21.3, "barrier": 61.8, "error": 0.6}, {"product": "[CH]N(C)C(C)(C)CO", "reaction_energy": 33.9, "barrier": 64.2, "error": 0.6}, {"product": "CN(C)C1OC1(C)C", "reaction_energy": 12.3, "barrier": 66.5, "error": 0.6}, {"product": "C.CC(=C=O)N(C)C", "reaction_energy": 24.4, "barrier": 76.0, "error": 0.6, "type": "loss of methane"}, {"product": "C=C(C)N(C)C.C=O", "reaction_energy": 25.8, "barrier": 77.4, "error": 0.6, "type": "loss of formaldehyde"}]}

{"reactant": "CCCC[C@@H](ON)[C@H](C)O", "reactions_kcal_mol": [{"product": "CC=O.CCCCCON", "reaction_energy": 17.2, "barrier": 103.2, "error": 0.7, "type": "loss of acetaldehyde"}]}

{"reactant": "C1=CNCCC1.C=C1C(=O)C1P", "reactions_kcal_mol": [{"product": "C[C@@]1([C@H]2C=NCCC2)C(=O)[C@H]1P", "reaction_energy": -36.7, "barrier": 29.7, "error": 0.9, "type": "addition"}]}

{"reactant": "C#C/C(O)=C(/C)CC(=C)OC", "reactions_kcal_mol": [{"product": "CO[C@@]12CC=C=C(O)[C@]1(C)C2", "reaction_energy": 12.1, "barrier": 33.2, "error": 0.5}, {"product": "C=C=C(O)/C(C)=C/C(=C)OC", "reaction_energy": -0.9, "barrier": 48.0, "error": 0.4, "type": "[1,5] hydrogen shift"}, {"product": "C#CC(=O)[C@@]1(C)C[C@]1(C)OC", "reaction_energy": 1.8, "barrier": 53.1, "error": 0.5}, {"product": "C=C(C=C=C(O)C(=C)C)OC", "reaction_energy": -3.3, "barrier": 58.4, "error": 0.5, "type": "[1,5] shift of a group"}, {"product": "C#C[C@@]1(O)C[C@@H](OC)CC1=C", "reaction_energy": -5.0, "barrier": 72.7, "error": 2.0}, {"product": "C=C(C/C(C)=C1/OC1=C)OC", "reaction_energy": 16.1, "barrier": 76.3, "error": 0.4}]}

{"reactant": "C/C=C1/OC1(N)OC", "reactions_kcal_mol": [{"product": "CCC(=O)C(=N)OC", "reaction_energy": -41.0, "barrier": 16.8, "error": 0.6}]}

{"reactant": "CC1=CNNCC12OS2", "reactions_kcal_mol": [{"product": "CC1=C(O[S-])CN[NH+]=C1", "reaction_energy": 9.9, "barrier": 24.3, "error": 0.6, "type": "ring opening"}, {"product": "C/C(C=N)=C1\\OS1.C=N", "reaction_energy": 25.7, "barrier": 52.1, "error": 0.6, "type": "retro-[4+2] cycloaddition"}, {"product": "CC1=C(OS)CNN=C1", "reaction_energy": -7.0, "barrier": 52.9, "error": 0.6}, {"product": "C[C@@H](C=N)[C@@]1(C=N)OS1", "reaction_energy": -8.8, "barrier": 68.9, "error": 0.7}]}

{"reactant": "CCCC(=O)C(C)B(C)C", "reactions_kcal_mol": [{"product": "CCC(=O)CC(C)B(C)C", "reaction_energy": 2.6, "barrier": 57.4, "error": 0.7}, {"product": "C=C.C=C(O)C(C)B(C)C", "reaction_energy": 38.2, "barrier": 64.8, "error": 0.7, "type": "loss of ethylene"}, {"product": "CC/C=C(\\O)C(C)B(C)C", "reaction_energy": 12.2, "barrier": 71.7, "error": 0.7, "type": "[1,3] hydrogen shift"}, {"product": "CCC(=O)C(CC)B(C)C", "reaction_energy": 0.5, "barrier": 82.4, "error": 0.7}, {"product": "CB(C)C(C)=C=O.CCC", "reaction_energy": 14.2, "barrier": 93.3, "error": 0.7}]}